Isomers by computed energy, kJ/mol (gas phase, electronic energies; best shapes found; machine-learned potential, ±3 kJ/mol)

O=CN(CCl)CC(=O)O  0
O=C1OC(O)CN1CCl  3
O=C1CN(CCl)C(O)O1  37
O=COC(=O)CNCCl  67
O=CN(C=C(O)O)CCl  98
C=[N+](CC(=O)O)C([O-])Cl  154
OC1=CN(CCl)C(O)O1  164

O=c1ccn(C(F)(F)F)cc1  0
OC1=C=CN(C(F)(F)F)C=C1  185
C=CN(C=C=C=O)C(F)(F)F  210